Calculated barriers for different R in [R]C#C with furan ([4+2] cycloaddition) (gas phase, no zero-point energy; relative to separate molecules; lowest routes found; machine-learned potential)

R = methylsulfonyl: C#CS(C)(=O)=O.c1ccoc1 → CS(=O)(=O)C1=C[C@H]2C=C[C@@H]1O2

| R | barrier (kJ/mol) | reaction energy (kJ/mol) |
|---|---|---|
| phenoxy | 111 ± 2 | -89 ± 2 |
| trifluoromethyl | 86 ± 3 | -84 ± 3 |
| dimethylamino | 119 ± 3 | -77 ± 3 |
| methylsulfonyl | 76 ± 3 | -93 ± 3 |
| dimethylphosphino | 108 ± 3 | -47 ± 3 |
| chloromethyl | 106 ± 3 | -67 ± 3 |
| difluoromethyl | 91 ± 3 | -76 ± 3 |
| hydroxymethyl | 108 ± 2 | -61 ± 2 |